Loss of propene: 12 computed examples (electronic energies, gas phase; products apart; closed-shell steps only)

reaction energy in kcal/mol
- C=C(C#COC(F)[SiH3])C(C)C → C=C=C=COC(F)[SiH3].C=CC: 27.0 ± 0.8
- CCCSC=N → C=CC.N=CS: 25.3 ± 0.4
- CC(C)N(C)C(C)C=O → C=CC.CNC(C)C=O: 18.1 ± 0.6
- CCCSC=N → C=CC.NC=S: 14.2 ± 0.4
- C/C(=C/N)N(C)C(C)C → C=CC.CN/C(C)=C\N: 20.0 ± 0.6
- CCCN(CO)C(C)=O → C=CC.CC(=O)NCO: 18.5 ± 0.6
- C=CCC(CC)NC → C=CC.CC/C=N/C: 14.5 ± 0.6
- C=CC(CCC)CO[SiH3] → C/C=C\CO[SiH3].C=CC: 24.0 ± 0.6
- C/C=C(\O)OC(C)C → C=CC.CCC(=O)O: -8.0 ± 0.3
- C/N=C(\N)OC(C)C → C=CC.CNC(N)=O: 2.7 ± 0.6
- C/C(=C/N)N(C)C(C)C → C/N=C(\C)CN.C=CC: 18.0 ± 0.6
- C=CCOCN1CC1 → C=CC.O=CN1CC1: -6.5 ± 0.6